Isomers by computed energy, eV (gas phase, electronic energies; best shapes found; machine-learned potential)

O=C1C[C@@H]2CCO[C@H](C1)C2=O  0.00
O=C1[C@@H]2C=C(O)C[C@H]1OCC2  0.36 ± 0.02
O=C[C@]12C=C(O)C[C@H]1OCC2  0.51 ± 0.02
C[C@H]1OCC[C@@H](C=C=O)C1=O  0.85 ± 0.02
C=CO[C@@H]1C[C@@H](O)C=CC1=O  1.17 ± 0.02
O=CC1/C=C(O)\C=C/OCC1  1.22 ± 0.02

---

CC(=O)C(C)(C)C(=S)Cl  0.00
CC(=O)C(C)CC(=S)Cl  0.02 ± 0.03
CC(=O)[C@@]1(C)C[C@]1(S)Cl  0.56 ± 0.03

---

C#CC(CC)OC(C)=O  0.00
CCC=C=COC(C)=O  0.06 ± 0.02
CCC1C=C1OC(C)=O  1.00 ± 0.02
C#CC(CC)OC(=C)O  1.22 ± 0.02
CCC1=C=CC(C)(O)O1  1.73 ± 0.02

---

[CH2+]C=C1CCCCC1  0.00
C=C1[CH+]CCCCC1  0.38 ± 0.02
C=CC[C+]1CCCC1  0.43 ± 0.02
C=CCC1C[CH+]CC1  1.13 ± 0.02

---

CC1=C(N)CC(C)C1(C)C  0.00
C[C@@H]1CC(=N)[C@@H](C)C1(C)C  0.00
CC(C)C(C)(C)C(C)C#N  0.06 ± 0.03

---

C/[N+]([S-])=C1\CC=CCC1Cl  0.00
CN(S)C1=C(Cl)CC=CC1  0.13 ± 0.03
CN(S)C1=CC[C@@H]2C[C@]12Cl  0.52 ± 0.03